Easiest reactions found, calculated (gas phase, no zero-point energy; products apart)

product, barrier, reaction energy (kJ/mol)

# N#CC1(Cl)CCN1C=C=O
O=C1/C=N\CCC(Cl)=C=N1	122 ± 3	3 ± 3
O=C1/C=N/CCC(Cl)=C=N1	154 ± 3	82 ± 3

# C/C=C(\C)[C@H]1C=C[C@H]1NCC
C/C=C(C)/C=C\C=C\NCC	95 ± 3	-66 ± 3
C=CC(/C=N/CC)/C(C)=C/C	260 ± 3	-51 ± 3
C.C=N[C@@H]1C=C[C@@H]1/C(C)=C/C	370 ± 9	77 ± 3

# C=C1SC/C1=C(/O)Cl
CC1=C(C(=O)Cl)CS1	78 ± 2	-94 ± 2
C=C1SCC1=C=O.Cl	215 ± 2	59 ± 2
C=C=C(CS)C(=O)Cl	267 ± 9	-7 ± 2
C=C(S)C(=C)C(=O)Cl	269 ± 2	-48 ± 2

# C=C=N[C@]1(C)C[C@H](C)O1
CC#N.CC1=CC(C)O1	161 ± 3	0 ± 3
C=C1CC(C)O1.C=C=N	232 ± 3	100 ± 3
C#C/N=C(\C)CC(C)O	237 ± 3	16 ± 3
C=C=NC(C)=O.C=CC	245 ± 3	22 ± 3
C=C=NC(=C)C.CC=O	248 ± 3	48 ± 3
CC1=N[C@]2(C)C[C@H](C1)O2	335 ± 3	-100 ± 3

# S=C=C(Br)C1CN1
S=C1NCC=C1Br	130 ± 2	-211 ± 2
S=C1CNC=C1Br	189 ± 2	-173 ± 2
SC1=C(Br)C2CN12	231 ± 2	53 ± 2
N=CCSC#CBr	243 ± 2	13 ± 2

# CCCC=C=CC(C)Cl
C/C=C\C#CCCC.Cl	202 ± 3	58 ± 3
C=CC=C=CCCC.Cl	213 ± 3	73 ± 3
C#CCCCC.C=CCl	264 ± 3	122 ± 3